Computed reactions and their energies (gas phase, electronic energies; relative to separate molecules; ±0.7 kcal/mol)

reactant: C1CP2CN12.FC1=C(S)C1
product: [CH2-]/C(S)=C(\F)[N+]12CCP1C2
reaction energy: -12.1 kcal/mol